Addition: 15 computed examples (electronic energies, gas phase; relative to separate molecules; closed-shell steps only; machine-learned potential)

barrier in kcal/mol
C/C=C/C(C)C.O=CO | C=CC(C(C)C)C(O)O | 42.0 ± 0.4
Br.C=C/C=C/C=C | C=CC/C=C/CBr | 37.9 ± 0.5
C=C(C)[Si](C)(C)C.C=CO | C=COCC(C)[Si](C)(C)C | 54.6 ± 0.7
C=C/C=C/C#N.N | N#C/C=C/CCN | 47.8 ± 0.5
C/C=C/C(=O)OC.O=CO | CO/C(O)=C/C(C)C(=O)O | 51.0 ± 0.5
C=C/C=C\Cl.Cl | ClC/C=C/CCl | 46.3 ± 0.4
CC1=CCB1O.O=C(O)C1=NC1 | C=C1B(O)CC1C(O)(O)C1=NC1 | 41.3 ± 0.8
C=C(C)CF.c1c[nH]cn1 | CC(CF)Cn1ccnc1 | 56.4 ± 0.7
C=C(C)C=O.c1ccncc1 | C=C(C=O)CC1C=CN=CC1 | 52.8 ± 0.8
C=C/C=C/C.S | CC/C=C/CS | 51.2 ± 0.4
C=C(C)/C=C/C.C=CO | C/C=C/C(C)(C)CC=O | 30.3 ± 0.4
C#CC(=C)C.CBC | C=C(C)C(=C)B(C)C | 6.1 ± 0.6
C/C=C\C(F)F.Cl | CC(Cl)CC(F)F | 37.9 ± 0.5
C=C(C)C(C)=O.c1ccoc1 | C/C(O)=C(\C)Cc1ccoc1 | 43.0 ± 0.4
C=C(C)P(C)C.CN=[N+]=[N-] | C=C(C)P(C)(C)=N/N=N\C | 26.5 ± 0.7